Isomers by computed energy, kJ/mol (gas phase, electronic energies; best shapes found; from a machine-learned potential, ±1.5 kJ/mol)

C=C(F)S/N=C/N  0
C=C(F)SNC=N  6
CC(F)=S=NC=N  94

CC1[BH-]2C=[N+]21  0
BC(C)[N+]#[C-]  5
B/C=N\C=C  12
B=C/N=C/C  82
CC1B2CN21  103